Easiest reactions found, calculated (gas phase, no zero-point energy; reactants and products apart; closed-shell steps only; from a machine-learned potential)

Reactant: F/C(Br)=C1/NO1.N=NC(=S)C=O
Product: O=C/C([S-])=N/NC(F)(Br)C1=[NH+]O1
Barrier: 53 ± 4 kJ/mol
Reaction energy: -35 ± 9 kJ/mol

Reactant: C/C=C1\NCC1(O)NC
Product: C/C=C(\NC)C(=O)NC
Barrier: 190 ± 3 kJ/mol
Reaction energy: -130 ± 3 kJ/mol

Reactant: C/C=C1\NCC1(O)NC
Product: C/C=C1\NC\C1=N/C.O
Barrier: 233 ± 3 kJ/mol
Reaction energy: 46 ± 3 kJ/mol

Reactant: C/C=C1\NCC1(O)NC
Product: CC[C@]12NC[C@@]1(O)N2C
Barrier: 270 ± 3 kJ/mol
Reaction energy: 72 ± 3 kJ/mol

Reactant: C=C(Cl)C(=C=C=O)CO
Product: C=C(Cl)C(C=O)C=C=O
Barrier: 147 ± 3 kJ/mol
Reaction energy: -71 ± 3 kJ/mol

Reactant: C=C(Cl)C(=C=C=O)CO
Product: C=C(Cl)C#CC=O.C=O
Barrier: 227 ± 3 kJ/mol
Reaction energy: 113 ± 3 kJ/mol

Reactant: C=C(Cl)C(=C=C=O)CO
Product: C=O.CC(Cl)=C=C=C=O
Barrier: 250 ± 3 kJ/mol
Reaction energy: 123 ± 3 kJ/mol

Reactant: C=C(Cl)C(=C=C=O)CO
Product: C=C(Cl)C1=C=C(O)OC1
Barrier: 282 ± 3 kJ/mol
Reaction energy: 56 ± 3 kJ/mol

Reactant: C=C(Cl)C(=C=C=O)CO
Product: C=C(Cl)C1=COC1.[C-]#[O+]
Barrier: 282 ± 9 kJ/mol
Reaction energy: 10 ± 3 kJ/mol

Reactant: C=C(Cl)C(=C=C=O)CO
Product: C=C(Cl)C1=CC(=O)OC1
Barrier: 318 ± 3 kJ/mol
Reaction energy: -198 ± 3 kJ/mol

Reactant: C=C(Cl)C(=C=C=O)CO
Product: C#CCl.O=CC#CCO
Barrier: 365 ± 3 kJ/mol
Reaction energy: 230 ± 3 kJ/mol

Reactant: C=C(CN)OCNCN
Product: C=NCN.CC(=O)CN
Barrier: 159 ± 3 kJ/mol
Reaction energy: 15 ± 3 kJ/mol

Reactant: C=C(CN)OCNCN
Product: NCNCCC(=O)CN
Barrier: 198 ± 3 kJ/mol
Reaction energy: -59 ± 3 kJ/mol

Reactant: C=C(CN)OCNCN
Product: C=C(O)CN.C=NCN
Barrier: 210 ± 3 kJ/mol
Reaction energy: 56 ± 3 kJ/mol

Reactant: C=C(CN)OCNCN
Product: C=NCOC(=C)CN.N
Barrier: 263 ± 3 kJ/mol
Reaction energy: 67 ± 3 kJ/mol

Reactant: C=C(CN)OCNCN
Product: C=C(CN)OCN.C=N
Barrier: 274 ± 3 kJ/mol
Reaction energy: 81 ± 3 kJ/mol

Reactant: CO/C(C)=C1\CC1N
Product: C=C(CN)C(=C)OC
Barrier: 230 ± 9 kJ/mol
Reaction energy: -68 ± 2 kJ/mol

Reactant: CO/C(C)=C1\CC1N
Product: CC(=O)[C@]1(C)C[C@H]1N
Barrier: 290 ± 2 kJ/mol
Reaction energy: -148 ± 2 kJ/mol

Reactant: CCN(C)CC#N
Product: C/C=N/C.C=C=N
Barrier: 282 ± 2 kJ/mol
Reaction energy: 149 ± 2 kJ/mol

Reactant: CCN(C)CC#N
Product: C=C=N.C=NCC
Barrier: 294 ± 2 kJ/mol
Reaction energy: 165 ± 2 kJ/mol

Reactant: CCN(C)CC#N
Product: C=C.CNCC#N
Barrier: 307 ± 2 kJ/mol
Reaction energy: 95 ± 2 kJ/mol

Reactant: CCN(C)CC#N
Product: CCN1C[C]NC1
Barrier: 331 ± 2 kJ/mol
Reaction energy: 157 ± 2 kJ/mol

Reactant: CCN(C)CC#N
Product: CN1CCC(=N)C1
Barrier: 398 ± 3 kJ/mol
Reaction energy: -1 ± 2 kJ/mol